[1,6] hydrogen shift: 7 computed examples (electronic energies, gas phase; closed-shell steps only; from a machine-learned potential)

reaction energy in kJ/mol
C#CCCC(=N)[O-]>>[C-]#CCCC(N)=O  36 ± 2
CC(=O)O/C(C)=[O+]\CC(=O)O>>C=C(OCC(O)=[OH+])OC(C)=O  127 ± 2
C#CNCNS>>C=C=[NH+]CN[S-]  123 ± 9
CNC1=CC(N)=C=NC1>>CNC1C=N[C]C(N)=C1  55 ± 3
C=CC(C)=C=C=CO>>C/C=C(/C)C#C[C]O  132 ± 1
C=C=C=C(CC)NCS>>CC#C[C-](CC)/[NH+]=C\S  78 ± 3
COC1=C=NC(C)=C(F)CC1>>COC1=CCC(F)C(C)=N[C]1  50 ± 3